Calculated relative energies of isomers, kcal/mol (gas phase, electronic energies; best shapes found)

| isomer | energy |
|---|---|
| C=C(C)/C=C(/C)C#N | 0.0 |
| C[C@@]1(C#N)[C@@H]2C[C@@]21C | 26.8 ± 0.6 |
| C=C=C/C=C(/C)C=N | 31.5 ± 0.6 |
| CC(=C=N)C1C=C1C | 60.6 ± 0.6 |
| CC1=C[C@H]1[C@@]1(C)C=N1 | 75.5 ± 0.6 |

| isomer | energy |
|---|---|
| CC1(C)OPC2C=C21 | 0.0 |
| CC1(C)OPC12C=C2 | 4.2 ± 0.6 |
| C=C(C)OPC1=CC1 | 7.7 ± 0.6 |

| isomer | energy |
|---|---|
| CC/N=C\OCO | 0.0 |
| CCN(O)CC=O | 30.8 ± 0.5 |
| CCN(O)C1CO1 | 49.3 ± 0.5 |

| isomer | energy |
|---|---|
| CN(O)CC(C)(N)S | 0.0 |
| CN(O)C(C)(N)CS | 0.0 |
| CN(O)CC(C)([NH3+])[S-] | 14.9 ± 0.6 |

| isomer | energy |
|---|---|
| CC1=CCC=C(N)N1 | 0.0 |
| CC(=N)C1C/C1=C\N | 35.5 ± 0.6 |
| C/C(N)=C/CC#CN | 38.8 ± 0.6 |
| C/C(N)=C/C=C\[C]N | 40.5 ± 0.6 |
| CC1=CCC([C]N)N1 | 41.6 ± 0.6 |
| C[C@H](N)[C@H]1CC1=C=N | 48.2 ± 0.6 |
| CC(=N)[C@H]1C[C@@H]1[C]N | 54.9 ± 0.6 |

| isomer | energy |
|---|---|
| CCCC1=NSC(O)(C#N)O1 | 0.0 |
| CC(C/C(O)=N/S)C(=O)C#N | 1.5 ± 0.8 |
| CC/C=C1/OC(=O)C(=N)N1S | 3.0 ± 0.8 |
| CCC/C(=N/S)OC(=O)C#N | 6.7 ± 0.8 |
| CCC/C(=[NH+]/[S-])OC(=O)C#N | 17.5 ± 0.8 |
| CC/C=C(/NS)OC(=O)C#N | 17.8 ± 0.8 |
| CCCC(N=S)OC(=O)C#N | 25.0 ± 2.1 |

| isomer | energy |
|---|---|
| CCC/C=C(\F)C=O | 0.0 |
| CC/C=C/C(F)=C/O | 5.1 ± 0.6 |
| C[C@H]1C[C@H]1/C(F)=C\O | 17.1 ± 0.6 |

| isomer | energy |
|---|---|
| NC1=C(Br)O[SiH2]P1 | 0.0 |
| NC(=C=O)P[SiH2]Br | 6.8 ± 0.5 |
| NC(=C=O)[SiH2]PBr | 17.0 ± 0.5 |
| NC1(C(=O)Br)[SiH2]P1 | 25.2 ± 0.5 |

| isomer | energy |
|---|---|
| CCOC1=CCOC1F | 0.0 |
| CCO[C@H]1C=CO[C@H]1F | 5.2 ± 0.6 |
| CCO/C(=C\F)CC=O | 11.6 ± 0.6 |

| isomer | energy |
|---|---|
| C=C1CC=NC1=C=C=S | 0.0 |
| S=C=C1CC2C=CN=C12 | 15.5 ± 0.6 |
| S=C=C1CC2=CCN=C12 | 16.9 ± 0.6 |
| S=C=C1CC2=C1N=CC2 | 22.1 ± 0.6 |
| S=C=C1C=C2CCN=C12 | 24.5 ± 0.6 |
| S=CC1=C2N=CCC2=C1 | 43.7 ± 2.1 |